Lowest calculated barriers found (electronic energies, gas phase; reactants and products apart; ±0.6 kcal/mol)

CCO/C(C)=C/CS

| product | barrier (kcal/mol) | reaction energy (kcal/mol) | kind |
|---|---|---|---|
| C=CC(=C)OCC.S | 48.7 | 18.5 | loss of hydrogen sulfide |
| C=C.CC(=O)CCS | 49.9 | 6.3 | loss of ethylene |
| CCO[C@@H](C)[C@@H]1CS1 | 62.6 | 0.8 |  |

COC(=O)CC(N)=O.O=CO

| product | barrier (kcal/mol) | reaction energy (kcal/mol) | kind |
|---|---|---|---|
| COC(=O)CC(N)(O)OC=O | 8.7 | 3.1 | addition |
| COC(O)(CC(N)=O)OC=O | 15.0 | 4.1 | addition |
| COC(=O)CC(=N)OC(O)O | 21.6 | 11.0 | addition |
| COC(=O)CC(=O)NC=O.O | 52.9 | 8.2 |  |

C=C=C(CF)C(=O)C=C

| product | barrier (kcal/mol) | reaction energy (kcal/mol) | kind |
|---|---|---|---|
| C#C/C(CF)=C(\O)C=C | 47.8 | 6.3 | [1,5] hydrogen shift |
| C#CC(=C)C(=O)C=C.F | 67.8 | 13.7 | loss of hydrogen fluoride |
| C=C=C(O)C(=C=C)CF | 75.3 | 27.1 | [1,3] hydrogen shift |